Lowest calculated barriers found (gas phase, electronic energies; reactants and products apart; from a machine-learned potential)

{
 "reactant": "CS.N#CC1CCC1",
 "reactions_ev": [
  {
   "product": "CSC(=N)C1CCC1",
   "barrier": 2.09,
   "reaction_energy": -0.43,
   "error": 0.02,
   "type": "addition"
  },
  {
   "product": "CSN[C]C1CCC1",
   "barrier": 2.61,
   "reaction_energy": 1.91,
   "error": 0.03,
   "type": "addition"
  }
 ]
}
{
 "reactant": "CS.N#Cc1ccc(F)cc1",
 "reactions_ev": [
  {
   "product": "CSC(=N)c1ccc(F)cc1",
   "barrier": 2.12,
   "reaction_energy": -0.47,
   "error": 0.03,
   "type": "addition"
  },
  {
   "product": "CSN[C]c1ccc(F)cc1",
   "barrier": 2.53,
   "reaction_energy": 1.8,
   "error": 0.03,
   "type": "addition"
  },
  {
   "product": "CSC1(C#N)C=CC(F)=CC1",
   "barrier": 2.53,
   "reaction_energy": 0.65,
   "error": 0.09,
   "type": "addition"
  },
  {
   "product": "N#C[C@@]1(CS)C=C[C@@H](F)C=C1",
   "barrier": 3.19,
   "reaction_energy": 0.67,
   "error": 0.04,
   "type": "addition"
  },
  {
   "product": "N#C[C@@H]1C=C[C@@](F)(CS)C=C1",
   "barrier": 3.2,
   "reaction_energy": 0.54,
   "error": 0.03,
   "type": "addition"
  },
  {
   "product": "N#CC1=CCC(F)=CC1CS",
   "barrier": 3.24,
   "reaction_energy": 0.33,
   "error": 0.03,
   "type": "addition"
  }
 ]
}
{
 "reactant": "CP(C)C#N.CS",
 "reactions_ev": [
  {
   "product": "CSC(=N)P(C)C",
   "barrier": 2.01,
   "reaction_energy": -0.28,
   "error": 0.02,
   "type": "addition"
  },
  {
   "product": "CSNC#P(C)C",
   "barrier": 2.51,
   "reaction_energy": 1.86,
   "error": 0.02,
   "type": "addition"
  },
  {
   "product": "C.CSP(C)C#N",
   "barrier": 3.43,
   "reaction_energy": -0.51,
   "error": 0.02
  },
  {
   "product": "CP(C)C(=N)CS",
   "barrier": 4.1,
   "reaction_energy": -0.06,
   "error": 0.02,
   "type": "addition"
  }
 ]
}
{
 "reactant": "CO.COc1ccc(C#N)cc1",
 "reactions_ev": [
  {
   "product": "COC(=N)c1ccc(OC)cc1",
   "barrier": 2.21,
   "reaction_energy": -0.54,
   "error": 0.04,
   "type": "addition"
  },
  {
   "product": "COC1=CCC(C#N)(OC)C=C1",
   "barrier": 3.24,
   "reaction_energy": 0.91,
   "error": 0.04,
   "type": "addition"
  },
  {
   "product": "COC1=CC(CO)C(C#N)=CC1",
   "barrier": 3.36,
   "reaction_energy": 0.45,
   "error": 0.04,
   "type": "addition"
  },
  {
   "product": "CO[C@@H]1C=C[C@@](C#N)(OC)C=C1",
   "barrier": 3.5,
   "reaction_energy": 1.34,
   "error": 0.04,
   "type": "addition"
  }
 ]
}
{
 "reactant": "CO.Cc1ccc(C#N)cc1",
 "reactions_ev": [
  {
   "product": "COC(=N)c1ccc(C)cc1",
   "barrier": 2.21,
   "reaction_energy": -0.55,
   "error": 0.03,
   "type": "addition"
  },
  {
   "product": "COC1CC(C)=CC=C1C#N",
   "barrier": 2.79,
   "reaction_energy": 0.63,
   "error": 0.03,
   "type": "addition"
  },
  {
   "product": "COC1(C#N)C=CC(C)=CC1",
   "barrier": 3.08,
   "reaction_energy": 0.92,
   "error": 0.03,
   "type": "addition"
  },
  {
   "product": "COC1C=C(C)C=CC1=C=N",
   "barrier": 3.22,
   "reaction_energy": 1.69,
   "error": 0.04,
   "type": "addition"
  }
 ]
}
{
 "reactant": "CO.N#CCC(=O)O",
 "reactions_ev": [
  {
   "product": "COC(O)(O)CC#N",
   "barrier": 1.53,
   "reaction_energy": -0.2,
   "error": 0.02,
   "type": "addition"
  },
  {
   "product": "COC(=N)CC(=O)O",
   "barrier": 2.19,
   "reaction_energy": -0.71,
   "error": 0.02,
   "type": "addition"
  }
 ]
}
{
 "reactant": "C#N.CO",
 "reactions_ev": [
  {
   "product": "COC=N",
   "barrier": 2.28,
   "reaction_energy": -0.65,
   "error": 0.01,
   "type": "addition"
  },
  {
   "product": "N=CCO",
   "barrier": 3.17,
   "reaction_energy": -0.56,
   "error": 0.02,
   "type": "addition"
  },
  {
   "product": "C/N=C\\O",
   "barrier": 3.36,
   "reaction_energy": -0.68,
   "error": 0.01
  },
  {
   "product": "CC#N.O",
   "barrier": 3.44,
   "reaction_energy": -0.98,
   "error": 0.01
  },
  {
   "product": "C=NOC",
   "barrier": 3.45,
   "reaction_energy": 1.04,
   "error": 0.01,
   "type": "addition"
  }
 ]
}
{
 "reactant": "CO.N#CCF",
 "reactions_ev": [
  {
   "product": "COC(=N)CF",
   "barrier": 2.21,
   "reaction_energy": -0.82,
   "error": 0.02,
   "type": "addition"
  },
  {
   "product": "C/N=C(\\O)CF",
   "barrier": 3.4,
   "reaction_energy": -0.88,
   "error": 0.02
  }
 ]
}
{
 "reactant": "CO.CS(=O)(=O)C#N",
 "reactions_ev": [
  {
   "product": "COS(C)(=O)(O)C#N",
   "barrier": 1.88,
   "reaction_energy": 1.27,
   "error": 0.03,
   "type": "addition"
  }
 ]
}
{
 "reactant": "CN=[N+]=[N-].N#CO",
 "reactions_ev": [
  {
   "product": "CN=[N+]=[N-].N=C=O",
   "barrier": 0.66,
   "reaction_energy": -1.07,
   "error": 0.02,
   "type": "hydrogen shift, carried by another molecule"
  },
  {
   "product": "Cn1nnnc1O",
   "barrier": 1.03,
   "reaction_energy": -1.69,
   "error": 0.02,
   "type": "[3+2] cycloaddition"
  },
  {
   "product": "Cn1nnc(O)n1",
   "barrier": 1.1,
   "reaction_energy": -1.83,
   "error": 0.02,
   "type": "[3+2] cycloaddition"
  }
 ]
}
{
 "reactant": "C=CCC#N.CN=[N+]=[N-]",
 "reactions_ev": [
  {
   "product": "CN1CC(CC#N)N=N1",
   "barrier": 0.82,
   "reaction_energy": -1.26,
   "error": 0.03,
   "type": "[3+2] cycloaddition"
  },
  {
   "product": "CN1N=NCC1CC#N",
   "barrier": 0.83,
   "reaction_energy": -1.2,
   "error": 0.03,
   "type": "[3+2] cycloaddition"
  },
  {
   "product": "C=CCc1nnnn1C",
   "barrier": 1.15,
   "reaction_energy": -1.23,
   "error": 0.03,
   "type": "[3+2] cycloaddition"
  },
  {
   "product": "C/N=N/N1CC1CC#N",
   "barrier": 1.52,
   "reaction_energy": 0.15,
   "error": 0.03,
   "type": "[2+1] cycloaddition"
  }
 ]
}
{
 "reactant": "C#CC#N.CN=[N+]=[N-]",
 "reactions_ev": [
  {
   "product": "Cn1nncc1C#N",
   "barrier": 0.71,
   "reaction_energy": -3.02,
   "error": 0.03,
   "type": "[3+2] cycloaddition"
  },
  {
   "product": "Cn1cc(C#N)nn1",
   "barrier": 0.74,
   "reaction_energy": -3.05,
   "error": 0.03,
   "type": "[3+2] cycloaddition"
  },
  {
   "product": "C#Cc1nnnn1C",
   "barrier": 1.07,
   "reaction_energy": -1.25,
   "error": 0.02,
   "type": "[3+2] cycloaddition"
  },
  {
   "product": "C#Cc1nnn(C)n1",
   "barrier": 1.31,
   "reaction_energy": -1.37,
   "error": 0.02,
   "type": "[3+2] cycloaddition"
  }
 ]
}